Calculated reaction path (gas phase, electronic energies; machine-learned potential, ±0.6 kcal/mol)

C[BH-](C)[O+]1CC1C(C)=O → CBOC(CC)C(C)=O

22
reactant, positions in Å
C -0.35 2.30 -0.21
C -1.82 2.29 0.11
O 0.34 3.28 -0.17
C 0.29 1.00 -0.61
C -0.21 0.24 -1.76
O -0.52 -0.18 -0.42
H -2.39 1.83 -0.69
H -1.98 1.67 1.00
H -2.15 3.30 0.29
H 1.32 0.88 -0.33
H 0.48 -0.41 -2.28
H -1.07 0.59 -2.31
C 1.54 -1.95 -0.46
B 0.21 -1.61 0.35
C 0.39 -1.06 1.83
H 1.39 -2.29 -1.49
H 2.29 -1.15 -0.47
H 2.02 -2.78 0.06
H -0.71 -2.37 0.17
H 1.15 -0.28 1.92
H -0.53 -0.69 2.28
H 0.73 -1.89 2.47

22
transition state, 52.5 kcal/mol above the reactant
C -0.54 2.35 -0.40
C -1.98 2.40 -0.01
O 0.09 3.29 -0.82
C 0.16 0.99 -0.25
C 0.39 0.33 -1.53
O -0.67 -0.02 0.21
H -2.56 1.73 -0.64
H -2.10 2.04 1.01
H -2.35 3.42 -0.11
H 1.07 1.13 0.34
H 1.36 0.15 -1.96
H -0.49 0.11 -2.11
C 1.22 -1.77 -0.76
B 0.03 -1.43 0.39
C 0.67 -1.44 1.86
H 0.97 -1.94 -1.81
H 2.18 -1.26 -0.69
H 1.38 -2.79 -0.38
H -0.86 -2.22 0.21
H 1.50 -0.73 1.98
H -0.09 -1.18 2.61
H 1.06 -2.42 2.14

22
product, -59.9 kcal/mol relative to the reactant
C -0.56 1.96 -0.40
C -2.04 2.07 -0.18
O 0.13 2.91 -0.73
C 0.11 0.60 -0.23
C 0.66 0.12 -1.56
O -0.84 -0.33 0.27
H -2.56 1.36 -0.80
H -2.27 1.82 0.85
H -2.36 3.09 -0.40
H 0.93 0.74 0.48
H 1.30 0.92 -1.95
H -0.17 0.00 -2.26
C 1.44 -1.18 -1.44
B -0.60 -1.22 1.27
C 0.72 -1.35 2.10
H 1.81 -1.49 -2.41
H 2.29 -1.07 -0.77
H 0.81 -1.98 -1.06
H -1.52 -1.94 1.50
H 1.52 -0.64 1.90
H 0.48 -1.29 3.16
H 1.13 -2.36 1.95

Bond lengths, start to saddle to product (Å; atoms in order): C5–O6 1.44, 2.06, 2.41; C13–B14 1.60, 1.69, 3.39; C5–C13 3.08, 2.39, 1.52